Calculated barriers (gas phase, no zero-point energy; relative to separate molecules; closed-shell steps only)

reaction, barrier (kcal/mol)
CC(C)[C@@H]1OC[C@@H]1F>>CC(C)=CC(F)CO,66.6 ± 0.6
CC(C)[C@@H]1OC[C@@H]1F>>C=O.CC(C)/C=C\F,67.5 ± 2.1
CC(C)[C@@H]1OC[C@@H]1F>>C=CF.CC(C)C=O,69.0 ± 0.6
CC(C)[C@@H]1OC[C@@H]1F>>CC(C)/C=C(\F)CO,94.1 ± 0.6
FC12CC1=N2.S=C1CC=NP1>>FC1=NC(P2N=CCC2=S)C1,0.2 ± 0.8
C[C@@H](Br)O[C@@](C)(N)CON>>CC(=[NH2+])CON.CC=O.[Br-],17.5 ± 0.7
C[C@@H](Br)O[C@@](C)(N)CON>>C=C(CON)OC(C)Br.N,72.8 ± 0.7
C[C@@H](Br)O[C@@](C)(N)CON>>C=CBr.CC(N)(O)CON,79.6 ± 0.7
C[C@@H](Br)O[C@@](C)(N)CON>>C[C@H](O[C@@H](C)Br)[C@H](N)ON,124.8 ± 0.8
C=CC(N)SN(C)S>>CN(S)SC/C=C/N,27.9 ± 0.6
C=CC(N)SN(C)S>>C=CC(N)[SH+]N(C)[S-],40.7 ± 0.6
C=CC(N)SN(C)S>>C=CC(N)=S.CNS,57.3 ± 0.6
C=CC(N)SN(C)S>>C[C@@H]1N[C@H]1SN(C)S,79.0 ± 0.6
NC1=CONP1C=O>>N=P(C=O)=C(N)C=O,16.9 ± 0.6
NC1=CONP1C=O>>N=C1[C@@H]2ONP1[C@@H]2O,43.0 ± 0.6
NC1=CONP1C=O>>C=O.[NH-]c1co[nH+]p1,58.7 ± 0.6
NC1=CONP1C=O>>NC1=P(C=O)=NOC1,65.6 ± 0.6
C[C@@H]1CCO[C@]1(C)C#N>>C[C@@H]1C[C@@H]2N[C][C@@]1(C)O2,83.5 ± 0.6
C[C@@H]1CCO[C@]1(C)C#N>>C/C(C#N)=C(\C)CCO,85.5 ± 0.6
C[C@@H]1CCO[C@]1(C)C#N>>C=C[C@@H](C)[C@](C)(O)C#N,85.8 ± 0.6
C/C=C/C/C([SiH3])=C(\N)NO>>C/C=C/CC([SiH3])/C(N)=N/O,44.6 ± 0.7
C/C=C/C/C([SiH3])=C(\N)NO>>C/C=C/C/C([SiH3])=C(\[NH-])[NH2+]O,50.4 ± 0.7
C/C=C/C/C([SiH3])=C(\N)NO>>C/C=C/CC([SiH3])=C=NO.N,65.4 ± 0.7
C=CN(C)/C(=C/C)C(=C)N>>C=C/C(=C(\C)N)N(C)C=C,36.9 ± 0.8
C=CN(C)/C(=C/C)C(=C)N>>C=C(N)[C-]1C(C)CC=[N+]1C,44.1 ± 0.7
C=CN(C)/C(=C/C)C(=C)N>>C=C([NH-])C(=C\C)/[N+](C)=C\C,45.5 ± 0.7
C=CN(C)/C(=C/C)C(=C)N>>C=C/[N+](C)=C(\CC)C(=C)[NH-],50.4 ± 0.7
C=CN(C)/C(=C/C)C(=C)N>>C=C([NH-])C(=C\C)/[N+](C)=C/C,57.1 ± 0.7
C[C@@]12CCCCC[C@@H]1S2>>C=C1CCCCCC1S,57.3 ± 0.6
C[C@@]12CCCCC[C@@H]1S2>>C/C1=[S+]/[CH-]CCCCC1,58.6 ± 0.6
C[C@@]12CCCCC[C@@H]1S2>>CC1=CCCCCC1S,58.6 ± 0.6
C[C@@]12CCCCC[C@@H]1S2>>CC1(S)C=CCCCC1,66.2 ± 0.6
C[C@@]12CCCCC[C@@H]1S2>>C=C1CCCCCCS1,93.6 ± 2.1
CCCCC/C=C(/C)O>>CCCCCCC(C)=O,63.7 ± 0.4
CCCCC/C=C(/C)O>>C=CC(C)=O.CCCC,67.1 ± 0.4
CCCCC/C=C(/C)O>>C=C=CCCCCC.O,84.9 ± 0.4
CCCCC/C=C(/C)O>>C.CCCCCC=C=O,91.9 ± 0.4
CCCCC/C=C(/C)O>>C[C@@H]1CCCC[C@]1(C)O,101.7 ± 0.4
CCCCC/C=C(/C)O>>CC[C@@H]1CCC[C@]1(C)O,103.0 ± 0.4
CC(/C=C/N)CCF>>C=CC(C)/C=C/N.F,62.5 ± 0.6
CC(/C=C/N)CCF>>C/C=C/CN.C=CF,66.9 ± 0.6
CC(/C=C/N)CCF>>CC(CC=N)CCF,67.5 ± 0.6
CC(/C=C/N)CCF>>C[C@@H]1C[C@@H](N)[C@@H]1CF,79.7 ± 2.1
CC(/C=C/N)CCF>>N[C@H]1C[C@H](CCF)C1,84.2 ± 2.1
CC1=NOCN1.NCC1OO1>>C/C(=N/OCN)NCC1OO1,52.5 ± 0.8